Calculated reactions (electronic energies, gas phase; relative to separate molecules; machine-learned potential, ±3 kJ/mol)

Reactions of CC(=O)OCS.Cl

| product | barrier (kJ/mol) | kind |
|---|---|---|
| CC(O)(Cl)OCS | 102 | addition |
| CC(=O)Cl.OCS | 129 |  |

---

Reactions of CC(=O)OCC1CC1.Cl

| product | barrier (kJ/mol) | kind |
|---|---|---|
| CC(O)(Cl)OCC1CC1 | 85 | addition |
| CC(=O)Cl.OCC1CC1 | 116 |  |
| CC(=O)O.ClCC1CC1 | 203 |  |

---

Reactions of COC(=O)CC(N)=O.Cl

| product | barrier (kJ/mol) | kind |
|---|---|---|
| COC(=O)CC(N)(O)Cl | 44 | addition |
| COC(O)(Cl)CC(N)=O | 103 | addition |

---

Reactions of COC(=O)CCC(=O)O.Cl

| product | barrier (kJ/mol) | kind |
|---|---|---|
| COC(O)(Cl)CCC(=O)O | 98 | addition |
| CO.O=C(O)CCC(=O)Cl | 132 |  |
| C/[O+]=C\O.O=C1CCO1.[Cl-] | 498 | loss of chloride |

---

Reactions of COC(=O)CC(=O)OC.Cl

| product | barrier (kJ/mol) | kind |
|---|---|---|
| COC(=O)CC(O)(Cl)OC | 97 | addition |
| COC(=O)Cl.COC(C)=O | 307 |  |

---

Reactions of CCCC(=O)OC.Cl

| product | barrier (kJ/mol) | kind |
|---|---|---|
| CCCC(O)(Cl)OC | 82 | addition |
| CCCC(=O)Cl.CO | 116 |  |

---

Reactions of COC(=O)CCF.Cl

| product | barrier (kJ/mol) | kind |
|---|---|---|
| COC(O)(Cl)CCF | 94 | addition |
| CO.O=C(Cl)CCF | 121 |  |
| COC(=O)CCCl.F | 217 |  |

---

Reactions of C#N.COC(=O)CCC(C)=O

| product | barrier (kJ/mol) | kind |
|---|---|---|
| C=C(CCC(=O)OC)OC=N | 173 | addition |
| COC(=O)C/C=C(/C)OC=N | 178 | addition |
| C=NO/C(=C\CC(C)=O)OC | 309 | addition |
| CC(=O)CCC(=O)OCC=N | 327 | addition |
| COC(=O)C(C=N)CC(C)=O | 376 | addition |